Computed reactions, easiest found (electronic energies, gas phase; machine-learned potential, ±0.5 kcal/mol)

# NC(N)=CC#CO
* N=C(N)C=C=CO, barrier 37 kcal/mol; ΔE -11 kcal/mol
* NC(=[NH2+])C=C=C[O-], barrier 54 kcal/mol; ΔE +4 kcal/mol